Calculated reaction path (gas phase, no zero-point energy; ±0.03 eV)

COCCC1CS1 → COCC/C=C/S

Start (Å)
C 2.9 -0.0 -0.2
O 1.7 -0.7 -0.4
C 0.6 0.1 -0.2
C -0.6 -0.7 -0.4
C -1.9 0.1 -0.2
C -2.4 0.3 1.2
S -3.4 -0.7 0.1
H 3.7 -0.7 -0.4
H 3.0 0.4 0.8
H 3.0 0.8 -0.9
H 0.7 1.0 -0.9
H 0.6 0.5 0.8
H -0.6 -1.5 0.2
H -0.6 -1.1 -1.5
H -2.0 1.0 -0.8
H -1.9 -0.3 2.0
H -2.9 1.2 1.5

Saddle point (Å), 2.49 eV above the start
C 3.1 0.3 -0.1
O 1.9 -0.5 -0.2
C 0.8 0.3 -0.2
C -0.4 -0.7 -0.2
C -1.7 0.0 -0.2
C -2.8 -0.3 0.7
S -4.5 -0.4 0.1
H 4.0 -0.4 -0.2
H 3.1 0.8 0.9
H 3.1 1.1 -0.9
H 0.7 1.0 -1.0
H 0.7 0.8 0.8
H -0.4 -1.4 0.6
H -0.3 -1.3 -1.1
H -1.9 0.8 -1.0
H -2.6 -1.0 1.5
H -3.0 0.7 1.3

Product (Å), 0.12 eV from the start
C 3.1 0.2 -0.1
O 2.0 -0.7 -0.2
C 0.8 0.1 -0.2
C -0.4 -0.8 -0.2
C -1.6 -0.1 -0.3
C -2.6 -0.1 0.6
S -4.2 0.7 0.3
H 4.0 -0.5 -0.2
H 3.2 0.8 0.8
H 3.2 0.9 -1.0
H 0.8 0.8 -1.1
H 0.8 0.7 0.7
H -0.4 -1.4 0.7
H -0.2 -1.5 -1.1
H -1.8 0.5 -1.2
H -2.5 -0.7 1.5
H -4.4 1.0 1.6

Bond lengths, start to saddle to product (Å; atoms in order): C5-S7 1.81, 2.80, 2.72; C6-H17 1.08, 1.11, 2.33; S7-H17 2.47, 2.22, 1.34


OCC(O)(CCBr)B1CNC1 → Br.C=CC(O)(CO)B1CNC1 (loss of hydrogen bromide)

Start (Å)
O 0.2 1.4 1.9
C 1.1 0.7 1.1
C 0.5 -0.3 0.1
O 1.6 -1.1 -0.5
C -0.4 -1.4 0.8
C 0.3 -2.3 1.8
Br 0.4 -1.5 3.6
B -0.3 0.5 -1.0
C -1.6 1.3 -1.0
N -1.1 2.0 -2.2
C 0.0 1.0 -2.4
H -0.0 0.8 2.6
H 1.7 1.4 0.5
H 1.8 0.2 1.7
H 1.9 -0.6 -1.3
H -1.2 -0.9 1.2
H -0.8 -2.0 -0.0
H -0.3 -3.2 1.9
H 1.3 -2.5 1.5
H -2.5 0.7 -1.2
H -1.9 2.0 -0.2
H -1.8 2.0 -3.0
H -0.2 0.2 -3.2
H 1.0 1.4 -2.7

Saddle point (Å), 2.43 eV above the start
O 0.1 1.3 1.7
C 1.1 0.7 1.0
C 0.5 -0.4 -0.0
O 1.6 -1.1 -0.6
C -0.3 -1.4 0.7
C 0.3 -2.3 1.5
Br 0.1 -1.1 4.0
B -0.3 0.4 -1.1
C -1.7 1.2 -1.1
N -1.1 1.9 -2.3
C 0.0 1.0 -2.5
H 0.0 0.9 2.6
H 1.6 1.4 0.5
H 1.8 0.1 1.7
H 2.0 -0.6 -1.3
H -0.4 -1.1 1.9
H -1.3 -1.6 0.4
H -0.2 -3.2 2.0
H 1.4 -2.3 1.7
H -2.5 0.5 -1.4
H -2.0 1.8 -0.3
H -1.8 1.9 -3.1
H -0.1 0.2 -3.3
H 1.0 1.5 -2.7

Product (Å), 0.73 eV from the start
O -0.4 1.4 1.8
C 0.8 0.9 1.2
C 0.6 -0.2 0.2
O 1.9 -0.7 -0.2
C -0.3 -1.3 0.7
C 0.1 -2.6 0.8
Br 0.2 -1.1 4.4
B -0.2 0.5 -1.1
C -1.6 1.1 -1.3
N -1.0 1.7 -2.6
C 0.2 0.8 -2.6
H -0.5 0.9 2.6
H 1.3 1.8 0.7
H 1.5 0.5 2.0
H 2.1 -0.3 -1.1
H 0.3 -1.7 3.1
H -1.2 -1.0 1.1
H -0.6 -3.3 1.2
H 1.1 -2.9 0.4
H -2.4 0.4 -1.5
H -2.0 1.9 -0.6
H -1.6 1.5 -3.4
H 0.1 -0.1 -3.2
H 1.1 1.3 -2.8

Bond lengths, start to saddle to product (Å; atoms in order): C5-H16 1.09, 1.24, 2.45; C6-Br7 1.96, 2.74, 3.90; Br7-H16 2.94, 2.12, 1.43


C=C1C=C(C(=C)C)P1 → C=C=CC(=P)C(=C)C (ring opening)

Start (Å)
C 2.9 1.8 -0.7
C 1.8 1.1 -0.6
C 0.7 0.9 0.4
C -0.0 -0.1 -0.2
C -1.2 -0.8 0.2
C -1.8 -1.7 -0.6
C -1.7 -0.5 1.5
P 0.9 -0.1 -1.8
H 3.1 2.5 0.2
H 3.5 1.9 -1.5
H 0.6 1.3 1.3
H -2.7 -2.2 -0.3
H -1.4 -1.9 -1.6
H -1.0 -0.7 2.3
H -2.6 -1.1 1.8
H -2.0 0.6 1.6
H 1.7 -1.2 -1.6

Saddle point (Å), 1.45 eV above the start
C 3.0 1.8 -0.2
C 1.7 1.4 -0.4
C 0.5 1.2 0.1
C -0.1 0.0 -0.5
C -1.1 -0.8 0.1
C -1.8 -1.7 -0.7
C -1.5 -0.6 1.5
P 0.8 -0.2 -2.0
H 3.4 1.9 0.7
H 3.6 1.9 -1.1
H -0.1 1.9 0.7
H -2.5 -2.3 -0.2
H -1.6 -1.8 -1.7
H -0.6 -0.8 2.2
H -2.2 -1.3 1.9
H -1.8 0.4 1.7
H 1.0 -1.6 -1.9

Product (Å), 0.85 eV from the start
C 2.7 2.4 0.0
C 1.5 1.8 -0.1
C 0.3 1.2 -0.1
C 0.1 -0.1 -0.6
C -1.0 -0.9 0.0
C -1.9 -1.5 -0.7
C -1.0 -0.9 1.5
P 1.1 -0.7 -1.9
H 3.3 2.3 0.9
H 3.1 2.9 -0.8
H -0.5 1.8 0.3
H -2.7 -2.1 -0.2
H -1.9 -1.5 -1.8
H -0.1 -1.3 1.9
H -1.8 -1.5 1.9
H -1.1 0.1 1.9
H 0.6 -2.0 -1.9

Bond lengths, start to saddle to product (Å; atoms in order): C2-P8 1.86, 2.44, 3.13